Reactions found by calculation (gas phase, electronic energies; reactants and products apart; closed-shell steps only; from a machine-learned potential)

OC1N=N[C:2]1=[O:1].O[SiH:3]1CO[CH2:4]1>>O[C@@H]1N=N[C@:2]12[O:1][Si@@H:3](O)CO[CH2:4]2
broken Si3-C4; formed O1-Si3, C2-C4
activation energy 29.8 ± 0.8 kcal/mol, reaction energy -65.5 ± 0.8 kcal/mol

---

CCC(C)(OCN)[C:1]#[C:2]C[PH2:3]>>CCC(C)(OCN)/[CH:1]=[C:2]1\C[PH:3]1
broken P3-H4; formed C1-H4, C2-P3
activation energy 60.7 ± 2.2 kcal/mol, reaction energy -4.6 ± 0.8 kcal/mol

C[C:3](C#[C:4]CP)(OCN)[CH2:2][CH3:1]>>C[C:3](=C=[CH:4]CP)OCN.[CH2:1]=[CH2:2]
broken C1-H5, C2-C3; formed C4-H5
activation energy 67.5 ± 0.8 kcal/mol, reaction energy 24.8 ± 0.8 kcal/mol

CC[C:1](C)(C#CCP)[O:2][CH2:3][NH2:4]>>CC[C:1](C)(C#CCP)[NH2:4].[O:2]=[CH2:3]
broken C1-O2, C3-N4; formed C1-N4
activation energy 75.2 ± 0.8 kcal/mol, reaction energy 15.1 ± 0.8 kcal/mol

CCC(C)(OC[NH2:3])[C:1]#[C:2]CP>>CCC1(C)OC[NH:3][C:2](CP)=[CH:1]1
broken N3-H4; formed C1-H4, C2-N3
activation energy 81.6 ± 0.8 kcal/mol, reaction energy -32.0 ± 0.8 kcal/mol

---

C=C1CC([NH2:1])=C(C(Cl)=[O:2])N1>>C=C1CC(=[NH:1])/C(=C(/Cl)[OH:2])N1
broken N1-H3; formed O2-H3
activation energy 15.6 ± 0.7 kcal/mol, reaction energy 12.1 ± 0.7 kcal/mol

C=C1CC([NH2:1])=C([C:2](=O)[Cl:3])N1>>C=C1CC(=[NH:1])C(=[C:2]=O)N1.[ClH:3]
broken N1-H4, C2-Cl3; formed Cl3-H4
activation energy 32.5 ± 0.7 kcal/mol, reaction energy 41.2 ± 0.7 kcal/mol

NC1=C(C(=O)Cl)N[C:2](=[CH2:1])[CH2:3]1>>NC1=C(C(=O)Cl)N[C@H:2]2[CH2:1][C@@H:3]12
broken C3-H4; formed C1-C3, C2-H4
activation energy 67.9 ± 0.7 kcal/mol, reaction energy 10.9 ± 0.7 kcal/mol

---

FC1=C([NH2:1])[C:2]12C[CH2:3]2>>FC1=[C:2](C[CH3:3])C1=[NH:1]
broken N1-H4, C2-C3; formed C3-H4
activation energy 45.8 ± 0.5 kcal/mol, reaction energy -25.7 ± 0.5 kcal/mol